Ring opening: 6 computed examples (electronic energies, gas phase)

barrier, reaction energy in kcal/mol
CCC1=CC=COC1(C)Cl>>CCC(/C=C\C=O)=C(\C)Cl  35 ± 1  14 ± 1
CCN1NC(C)C1=C=O>>C/C=[NH+]/N(C#C[O-])CC  44 ± 2  24 ± 1
C=C[C@H](F)[C@H]1C=CO1>>C=CC(F)/C=C\C=O  28 ± 1  -24 ± 1
C=C(C)[C@H](C)[C@@H]1C=C(C)C1>>C=C(C)/C=C/C(C)C(=C)C  36 ± 1  -10 ± 1
CO[C@]12C[C@@]1(C)C=N2>>COC1=NC=C(C)C1  14 ± 1  -57 ± 1
CC1OC(=C=O)N1C>>C/C=[N+](\C)C([O-])=C=O  27 ± 1  -8 ± 1